Calculated reactions (gas phase, electronic energies)

reactant: F[C@@:1]12C=N[C@@H:2](O1)[CH2:3][O:4]2
product: F[c:1]1cn[cH:2]o1.[CH2:3]=[O:4]
bonds: broken C1–O4, C2–C3
barrier: 31.5 ± 0.6 kcal/mol

reactant: F[C@:1]12[CH:2]=N[C@H:3](C[O:4]1)[O:5]2
product: F[C:1]([CH:2]1N=[CH:3]C[O:4]1)=[O:5]
bonds: broken C1–O4, C3–O5; formed C2–O4
barrier: 36.8 ± 0.6 kcal/mol

reactant: F[C@@:1]12OC[C@@H](N=[CH:2]1)O2
product: F[C@@H:1]1OC[C@@H]([N+]#[C-:2])O1
bonds: broken C1–C2, C2–H3; formed C1–H3
barrier: 69.9 ± 0.6 kcal/mol

reactant: F[C@@:1]12O[C@@H](C[O:3]1)N=[CH:2]2
product: F[C:1]1=[C:2]=NC(C[OH:3])O1
bonds: broken C1–O3, C2–H4; formed O3–H4
barrier: 84.9 ± 0.6 kcal/mol

---

reactant: CC1=C[CH:2](c2ccccc2)[CH2:1]1
product: CC(/C=[CH:2]/c1ccccc1)=[CH2:1]
bonds: broken C1–C2
barrier: 29.9 ± 0.4 kcal/mol

---

reactant: N#C[CH:1]1C=[NH+][B-:2]12NN2C(N)N
product: N#C/[CH:1]=C/N[B:2]1NN1C(N)N
bonds: broken C1–B2
barrier: 11.0 ± 0.8 kcal/mol

reactant: N#C[CH:1]1C=[NH+][B-:2]12NN2C(N)N
product: N#C/[CH:1]=C\N[B:2]1NN1C(N)N
bonds: broken C1–B2
barrier: 15.2 ± 0.8 kcal/mol

---

reactant: C[C@@H]1N=C[C@H:2]([S:1]C)[NH:3]1
product: CC1N=C[CH:2]=[N:3]1.C[SH:1]
bonds: broken S1–C2, N3–H4; formed S1–H4
barrier: 45.4 ± 2.1 kcal/mol

---

reactant: CCC(C)([C:2](CC)=[CH2:1])[SH:3]
product: CC[C@]1(C)[C@:2](CC)([CH3:1])[S:3]1
bonds: broken S3–H4; formed C1–H4, C2–S3
barrier: 50.5 ± 0.6 kcal/mol

reactant: CCC(C)([C:2](CC)=[CH2:1])[SH:3]
product: CC[C@]1(C)[C@@:2](CC)([CH3:1])[S:3]1
bonds: broken S3–H4; formed C1–H4, C2–S3
barrier: 50.7 ± 0.6 kcal/mol

reactant: CCC(C)([C:2](CC)=[CH2:1])[SH:3]
product: CC[C@]1(C)[C@H:2](CC)[CH2:1][S:3]1
bonds: broken S3–H4; formed C1–S3, C2–H4
barrier: 64.8 ± 2.1 kcal/mol

reactant: C=C(CC)[C:1](CC)([CH3:2])[SH:3]
product: C=C(CC)[C:1](CC)=[CH2:2].[SH2:3]
bonds: broken C1–S3, C2–H4; formed S3–H4
barrier: 65.2 ± 0.7 kcal/mol

reactant: CC[C:2](C(C)(S)C[CH3:3])=[CH2:1]
product: CC[C@@H:2]1[C@](C)(S)C[CH2:3][CH2:1]1
bonds: broken C3–H4; formed C1–C3, C2–H4
barrier: 102.4 ± 0.7 kcal/mol

---

reactant: COC(=O)C1=C[CH2:2][CH2:1]1
product: COC(=O)C(C=[CH2:2])=[CH2:1]
bonds: broken C1–C2
barrier: 34.6 ± 0.3 kcal/mol

reactant: COC(C1=C[CH2:1]C1)=[O:2]
product: CO/C(=C1\C=[CH:1]C1)[OH:2]
bonds: broken C1–H3; formed O2–H3
barrier: 83.7 ± 0.3 kcal/mol

reactant: C[O:3][C:2](=O)C1=C[CH2:1]C1
product: C[OH:3].O=[C:2]=C1C=[CH:1]C1
bonds: broken C1–H4, C2–O3; formed O3–H4
barrier: 96.2 ± 0.3 kcal/mol